Calculated reactions (electronic energies, gas phase; relative to separate molecules; ±0.8 kcal/mol)

N=C1CC[N:2]=[CH:1]1.OC(O)C[SH:3] → N=C1CC[NH:2][CH:1]1[S:3]CC(O)O (addition): broken S3-H4; formed C1-S3, N2-H4; energy change -13.7 kcal/mol   barrier 29.1 kcal/mol